Calculated relative energies of isomers, kcal/mol (gas phase, electronic energies; best shapes found; from a machine-learned potential, ±0.5 kcal/mol)

[SiH3][C@H]1NPC2=C(Cl)C[SiH2][C@H]21  0.0
[SiH3]/C=N/PC1=C[SiH2]CC1Cl  15.1
[SiH3]/C=[NH+]/[P-]C1=C[SiH2]CC1Cl  22.3

CC#CC(=S)CF  0.0
C=C=CC(=S)CF  0.3
CC#C/C(S)=C/F  0.4
C=C=C=C(S)CF  11.4
C=C=C1[C@H](F)[C@H]1S  24.6

CCOC/N=N/C=N  0.0
CCOCN1N=CN1  20.4
CCOC[N+]1=NC[N-]1  32.5

C=CC(N)(C=N)C(=S)C=N  0.0
C=CC1(N)CNSC1=C=N  5.3
C=CC(=N)CNSC=C=N  11.9

C/C(=C\Br)C(C)Br  0.0
C/C(Br)=C\C(C)Br  0.2
C=CC(C)(Br)CBr  3.4
C/C=C(/C)C(Br)Br  3.9
C[C@H]1[C@H](Br)[C@@]1(C)Br  9.5

CSCCC(=O)C(C)C  0.0
CSCCC(O)=C(C)C  10.7
CS[C@H]1C[C@@]1(O)C(C)C  19.8